Calculated reaction energies (gas phase, electronic energies; reactants and products apart; closed-shell steps only; from a machine-learned potential, ±3 kJ/mol)

Start: CC1SCC1=O.ONc1co[nH][nH]o1
→ C[C@H]1SC[C@]1(O)[C@@H]1ONNO/C1=N\O: ΔE -99 kJ/mol  (addition)
→ C[C@H]1SC[C@]1(O)n1[nH]oc(NO)co1: ΔE -18 kJ/mol  (addition)

---

Start: CC(=S)N(C)C(CP)ON
→ CN1[C@H](CP)ON[C@]1(C)S: ΔE 22 kJ/mol
→ CN1[C@H](ON)CP[C@@]1(C)S: ΔE -4 kJ/mol

---

Start: CNC(C=N)(CO)C(C)C
→ C=[NH+][C-](C=N)C(C)C.CO: ΔE 178 kJ/mol  (loss of methanol)
→ C=O.CNC(C=N)C(C)C: ΔE 84 kJ/mol  (loss of formaldehyde)
→ CNC(CO)C(C)C.[C-]#[NH+]: ΔE 106 kJ/mol

---

Start: C=C1N=C(N=N)CCN1C
→ C=C1[N-]C(N=N)=CC[NH+]1C: ΔE 134 kJ/mol  (hydrogen shift)
→ CN1CCC2=NNCC1=N2: ΔE 171 kJ/mol  (ring closure (ring of 6))
→ C=C1[N-]C(N=N)CC[N+]1=C: ΔE 190 kJ/mol  ([1,5] hydrogen shift)
→ CC1=NC(N=N)=CCN1C: ΔE -33 kJ/mol  ([1,5] hydrogen shift)
→ C=C1[N-]/C(=N/N)CC=[N+]1C: ΔE 111 kJ/mol  ([1,5] hydrogen shift)

---

Start: CCCC(=C=O)C(C)(N)OC
→ C=O.CCC/C(C=O)=C(\C)N: ΔE 2 kJ/mol  (loss of formaldehyde)
→ CCC[C@H]1C(=O)N[C@]1(C)OC: ΔE -70 kJ/mol
→ C.CCCC(=C=O)C(=N)OC: ΔE 17 kJ/mol  (loss of methane)
→ CCCCC(=C=O)C(C)(N)O: ΔE -44 kJ/mol

---

Start: CCC(C)P(C)CO
→ CC/C(C)=P/C.CO: ΔE 100 kJ/mol  (loss of methanol)
→ C=CCC.CPCO: ΔE 114 kJ/mol
→ C.C/C=C\P(C)CO: ΔE 77 kJ/mol  (loss of methane)

---

Start: C#CCSN=C.NNC1NO1
→ C=NSC/C=C\N(N)C1NO1: ΔE -152 kJ/mol  (addition)

---

Start: COC(C)C(=S)CCCO
→ C/C=C(\S)CCCO.C=O: ΔE 59 kJ/mol  (loss of formaldehyde)
→ C=CCO.COC(C)C=S: ΔE 126 kJ/mol
→ C=CCC(=S)C(C)OC.O: ΔE 60 kJ/mol  (loss of water)
→ C=O.CCC(=S)C(C)OC: ΔE 81 kJ/mol  (loss of formaldehyde)
→ CCCOC(=S)C(C)OC: ΔE -25 kJ/mol